Easiest reactions found, calculated (gas phase, no zero-point energy; reactants and products apart)

# C[C@@]1(CN)NC[C@]1(N)F
  CC1(CN)NC=C1N.F   reaction energy 22.4 ± 0.6 kcal/mol; Ea = 42.7 ± 0.7 kcal/mol  (loss of hydrogen fluoride)
  C=C(CN)C(N)(F)CN   reaction energy -5.6 ± 0.6 kcal/mol; Ea = 69.0 ± 0.6 kcal/mol
  CC(CN)NCC(=N)F   reaction energy -6.5 ± 0.6 kcal/mol; Ea = 90.4 ± 0.6 kcal/mol

# O=C=C(O)[C@@H]1N[C@H]1Cl
  O=C1NC(Cl)C=C1O   reaction energy -63.9 ± 0.6 kcal/mol; Ea = 30.3 ± 0.6 kcal/mol  ([1,3] shift of a group)
  N=C(Cl)/C=C(/O)C=O   reaction energy -39.2 ± 0.6 kcal/mol; Ea = 36.4 ± 2.1 kcal/mol
  O=C1N[C@@H]2[C@@H](Cl)[C@]12O   reaction energy -15.6 ± 0.6 kcal/mol; Ea = 41.0 ± 0.6 kcal/mol
  O=C1C(O)=CNC1Cl   reaction energy -44.5 ± 0.6 kcal/mol; Ea = 44.3 ± 0.6 kcal/mol  ([1,3] shift of a group)
  Cl.O=C=C(O)C1C=N1   reaction energy 25.1 ± 0.6 kcal/mol; Ea = 51.5 ± 0.6 kcal/mol  (loss of hydrogen chloride)
  O=C=C(O)C/N=C/Cl   reaction energy -10.5 ± 0.6 kcal/mol; Ea = 66.4 ± 0.6 kcal/mol
  ClC1C=N1.OC#CO   reaction energy 67.0 ± 0.6 kcal/mol; Ea = 68.4 ± 0.6 kcal/mol

# CCB1COC1.ClP1CC1
  CCB1COCCCP1Cl   reaction energy -47.8 ± 0.7 kcal/mol; Ea = 39.7 ± 0.7 kcal/mol
  CC[B-]12C[O+](CP(Cl)C1)C2   reaction energy -4.4 ± 0.7 kcal/mol; Ea = 51.1 ± 0.7 kcal/mol
  CCB1CCCP(Cl)OC1   reaction energy -69.8 ± 0.7 kcal/mol; Ea = 61.8 ± 2.1 kcal/mol

# BC(=C)O.N=CC[SiH2]O
  [BH2-]=C(O)C/[NH+]=C/C[SiH2]O   reaction energy 7.7 ± 0.6 kcal/mol; Ea = 21.0 ± 0.6 kcal/mol  (addition)

# O=Cc1nonc1Cl.OC1=NCC1F
  O=CC1=NON[C@@]1(Cl)N1C[C@@H](F)C1=O   reaction energy -9.5 ± 1.0 kcal/mol; Ea = 25.8 ± 1.0 kcal/mol  (addition)

# N[C@@H]1N=C=C[C@](N)(F)[C@@]1(N)O
  F.N#C/C=C(/N)C(N)(O)C=N   reaction energy -29.6 ± 0.8 kcal/mol; Ea = 8.1 ± 0.8 kcal/mol  (loss of hydrogen fluoride)
  N.N[C@@H]1N=C=C[C@](N)(F)C1=O   reaction energy 15.3 ± 0.8 kcal/mol; Ea = 43.0 ± 0.8 kcal/mol  (loss of ammonia)
  NC(=O)C(N)/N=[C-]\C=C(/[NH3+])F   reaction energy 21.6 ± 0.8 kcal/mol; Ea = 47.4 ± 0.8 kcal/mol
  N=C1[C@H](N)N=C=C[C@]1(N)F.O   reaction energy 15.0 ± 0.8 kcal/mol; Ea = 58.9 ± 0.8 kcal/mol  (loss of water)